Calculated reactions, lowest barriers found (electronic energies, gas phase; products apart; closed-shell steps only)

CC#CN1CC1N
→ CC=C=NCC=N: barrier 88 ± 2 kJ/mol, ΔE = -102 ± 2 kJ/mol
→ CC#C[N-]CC=[NH2+]: barrier 133 ± 2 kJ/mol, ΔE = 107 ± 2 kJ/mol
→ CC#CNCC=N: barrier 148 ± 9 kJ/mol, ΔE = -51 ± 2 kJ/mol
→ C=C=C=NC(C)N: barrier 280 ± 2 kJ/mol, ΔE = -49 ± 2 kJ/mol

CCC/C(=N\C)N(N)CC
→ C/C=N\C(CCC)=N\C.N: barrier 307 ± 3 kJ/mol, ΔE = -26 ± 3 kJ/mol

O=C1CC=C(F)OC1
→ O=C1CC(C(=O)F)C1: barrier 209 ± 9 kJ/mol, ΔE = -52 ± 2 kJ/mol
→ FC1=C[C@@H]2O[C@@H]2CO1: barrier 275 ± 2 kJ/mol, ΔE = 94 ± 2 kJ/mol
→ OC1=COC(F)=CC1: barrier 289 ± 2 kJ/mol, ΔE = 34 ± 2 kJ/mol
→ OC1=CC=C(F)OC1: barrier 296 ± 2 kJ/mol, ΔE = 30 ± 2 kJ/mol
→ OC12COC(F)=C1C2: barrier 380 ± 2 kJ/mol, ΔE = 238 ± 2 kJ/mol

CC(C)O[C@@H]1C[C@@]1(N)O
→ CC(C)OC(C)C(N)=O: barrier 142 ± 3 kJ/mol, ΔE = -166 ± 3 kJ/mol
→ CC(C)OC1CC1=O.N: barrier 179 ± 3 kJ/mol, ΔE = 102 ± 3 kJ/mol
→ CC(C)OCCC(N)=O: barrier 192 ± 3 kJ/mol, ΔE = -154 ± 3 kJ/mol
→ CC(C)OC1CC1=N.O: barrier 276 ± 3 kJ/mol, ΔE = 105 ± 3 kJ/mol
→ C=CC.N[C@@]1(O)C[C@H]1O: barrier 293 ± 3 kJ/mol, ΔE = 75 ± 3 kJ/mol
→ CC(C)OC1C=C1N.O: barrier 310 ± 3 kJ/mol, ΔE = 129 ± 3 kJ/mol
→ CC(C)OC1=C(N)C1.O: barrier 320 ± 3 kJ/mol, ΔE = 157 ± 3 kJ/mol

C/N=C(\CN)NC(C)(C)C
→ CN/C(CN)=N/C(C)(C)C: barrier 204 ± 3 kJ/mol, ΔE = 10 ± 3 kJ/mol
→ C=NC(=C)NC(C)(C)C.N: barrier 302 ± 3 kJ/mol, ΔE = 92 ± 3 kJ/mol
→ C/N=C(/N)CN.C=C(C)C: barrier 358 ± 3 kJ/mol, ΔE = 79 ± 3 kJ/mol
→ C.C/N=C(\CN)N=C(C)C: barrier 411 ± 3 kJ/mol, ΔE = 81 ± 3 kJ/mol

C=C(C)COOC#N
→ C=C(C)C=O.N=C=O: barrier 34 ± 2 kJ/mol, ΔE = -354 ± 2 kJ/mol